Calculated start, saddle point and product (electronic energies, gas phase; ±0.03 eV)

NCC1=CN[C@@H]2CCS[C@H]12 → C=C1C=N[C@@H]2CCS[C@H]12.N (loss of ammonia)

22
reactant, positions in Å
N 0.382 2.620 -1.081
C -0.778 1.787 -1.430
C -0.866 0.588 -0.543
C -1.474 0.503 0.644
N -1.438 -0.776 1.214
C -0.520 -1.601 0.407
C 0.804 -1.906 1.117
C 1.798 -0.814 0.744
S 1.598 -0.640 -1.043
C -0.225 -0.736 -0.857
H 1.223 2.061 -1.172
H 0.465 3.383 -1.741
H -0.760 1.449 -2.474
H -1.672 2.398 -1.308
H -2.012 1.288 1.154
H -1.247 -0.789 2.204
H -1.023 -2.528 0.135
H 1.189 -2.864 0.764
H 0.661 -1.981 2.197
H 2.829 -1.090 0.955
H 1.570 0.132 1.235
H -0.605 -1.184 -1.774

22
transition state, 3.09 eV above the reactant
N 0.169 1.814 0.023
C -0.624 1.678 -1.277
C -1.275 0.318 -1.178
C -1.890 0.377 0.065
N -1.228 -0.254 1.079
C -0.557 -1.373 0.394
C 0.757 -1.809 1.017
C 1.852 -0.885 0.502
S 1.485 -0.612 -1.259
C -0.334 -0.884 -1.075
H 1.155 1.663 -0.157
H 0.036 2.713 0.468
H 0.075 1.784 -2.103
H -1.358 2.480 -1.307
H -2.549 1.197 0.342
H -0.352 0.842 0.803
H -1.260 -2.207 0.381
H 0.978 -2.829 0.699
H 0.693 -1.790 2.105
H 2.844 -1.326 0.575
H 1.858 0.056 1.055
H -0.577 -1.652 -1.804

22
product, +0.04 eV relative to the reactant
N 0.593 2.801 0.575
C -1.389 0.991 -2.223
C -1.080 0.255 -1.154
C -1.534 0.482 0.222
N -1.283 -0.469 1.042
C -0.619 -1.561 0.310
C 0.625 -2.039 1.039
C 1.689 -0.979 0.809
S 1.558 -0.553 -0.954
C -0.224 -0.976 -1.067
H 0.961 2.079 -0.033
H 1.304 3.518 0.641
H -1.027 0.738 -3.209
H -2.003 1.875 -2.122
H -2.044 1.382 0.541
H 0.508 2.391 1.498
H -1.343 -2.370 0.204
H 0.953 -2.986 0.612
H 0.415 -2.180 2.099
H 2.698 -1.340 0.997
H 1.505 -0.096 1.421
H -0.362 -1.663 -1.898

Bond lengths, start to saddle to product (Å; atoms in order): N1–C2 1.47, 1.53, 3.88; N5–H16 1.01, 1.43, 3.40; N1–H16 5.01, 1.35, 1.01